Loss of isocyanic acid, calculated (electronic energies, gas phase; products apart; closed-shell steps only; ±0.03 eV)

reaction energy, barrier in eV
C[C@H]1C[C@@]1(Cl)OC#N>>CC1C=C1Cl.N=C=O  0.67  2.10
NC(=O)[C@@H]1CC[C@H](N)CC1>>N=C=O.NC1CCCCC1  0.69  3.97
NC(=O)[C@@H]1CC[C@H](Br)CC1>>BrC1CCCCC1.N=C=O  0.70  3.78
C=CC[C@@H]1CC[C@H](C(N)=O)CC1>>C=CCC1CCCCC1.N=C=O  0.72  4.02
NC(=O)[C@@H]1CC[C@H](S)CC1>>N=C=O.SC1CCCCC1  0.67  3.94
C[C@@H]1CC[C@@H](C(N)=O)CC1>>CC1CCCCC1.N=C=O  0.75  4.02